Isomers, calculated energies in eV (gas phase, electronic energies; best shapes found; machine-learned potential)

| isomer | energy |
|---|---|
| C[C@@]1(N)C(=O)C[C@@H]2C[C@@H]21 | 0.00 |
| CC(=N)C(=O)CC1CC1 | 0.60 ± 0.03 |
| C=C(N)C(=O)CC1CC1 | 0.63 ± 0.03 |

---

| isomer | energy |
|---|---|
| Cc1ccc(C(C)C(=O)[O-])cc1 | 0.00 |
| C/C(=C(/[O-])O)c1ccc(C)cc1 | 0.53 ± 0.02 |
| C/C(=C(\[O-])O)c1ccc(C)cc1 | 0.59 ± 0.02 |

---

| isomer | energy |
|---|---|
| C[C@@H]1CCCO[C@@]1(C)C#CS | 0.00 |
| CC(=C=CS)C(C)CCC=O | 0.04 ± 0.03 |
| C=CCCCOC(C)=C=CS | 0.82 ± 0.03 |

---

| isomer | energy |
|---|---|
| C[C@@H]1CCC[C@H](C=O)C1 | 0.00 |
| CC1C=C(CO)CCC1 | 0.44 ± 0.02 |
| C=CC(C)CC(=C)CO | 1.46 ± 0.02 |

---

| isomer | energy |
|---|---|
| C=C/N=N/CCC | 0.00 |
| C=CCN/N=C/C | 0.09 ± 0.02 |
| C=CC/N=N/CC | 0.13 ± 0.02 |
| C/C=N/N1CC1C | 0.35 ± 0.02 |
| C=CNN1CC1C | 0.80 ± 0.02 |

---

| isomer | energy |
|---|---|
| CC(N)C(=O)[O-] | 0.00 |
| C/C(N)=C(/[O-])O | 1.28 ± 0.02 |
| N[C@@H]1C[C@@]1([O-])O | 2.37 ± 0.02 |

---

| isomer | energy |
|---|---|
| C=CCCCC(=O)[O-] | 0.00 |
| [O-]C1=CCCCCO1 | 0.99 ± 0.01 |
| C=CCC/C=C(\[O-])O | 1.00 ± 0.01 |
| C=COC(=O)CC[CH2-] | 3.14 ± 0.02 |

---

| isomer | energy |
|---|---|
| O=C=C(O)C1CCC(F)=N1 | 0.00 |
| OC#COC1=NC(F)CC1 | 1.65 ± 0.03 |
| OC#COC1(F)CCC=N1 | 1.68 ± 0.03 |

---

| isomer | energy |
|---|---|
| CC1CCNC1=N | 0.00 |
| C=NC(=N)C(C)C | 0.92 ± 0.02 |
| CC(C)C1=NCN1 | 1.29 ± 0.02 |
| C/N=C1/NC1(C)C | 1.91 ± 0.02 |
| C=[NH+]C([NH-])=C(C)C | 2.65 ± 0.09 |

---

| isomer | energy |
|---|---|
| CCc1ncc(O)c(=O)o1 | 0.00 |
| CCC1=NCC(=O)C(=O)O1 | 0.54 ± 0.03 |
| C/C=C1/NCC(=O)C(=O)O1 | 1.04 ± 0.03 |
| CCC(=O)/N=C\C(=O)C=O | 1.46 ± 0.03 |
| C/C=C1\OC(=O)C2(O)CN12 | 1.57 ± 0.03 |